Calculated reactions (electronic energies, gas phase; closed-shell steps only; ±3 kJ/mol)

reactant: CCC(OC)(ON)C(C)=O
product: CC[C@]1(OC)ON[C@]1(C)O
barrier: 198 kJ/mol

reactant: CCC(OC)(ON)C(C)=O
product: CC/C(OC)=C(\C)O.N=O
barrier: 210 kJ/mol

reactant: CCC(OC)(ON)C(C)=O
product: C=O.CC/C(ON)=C(/C)O
barrier: 254 kJ/mol

reactant: CCC(OC)(ON)C(C)=O
product: C=O.CC/C(ON)=C(\C)O
barrier: 259 kJ/mol

reactant: CCC(OC)(ON)C(C)=O
product: C.CCC1(OC)ONC1=O
barrier: 382 kJ/mol


reactant: [CH2+]/C(=C\COC)CC
product: C=[O+]C[C@H]1C[C@@H]1CC
barrier: 85 kJ/mol


reactant: N=C=C(N=N)C(O)=S
product: N=C1SC(=O)/C1=N\N
barrier: 34 kJ/mol

reactant: N=C=C(N=N)C(O)=S
product: N#C/C(=N\N)C(O)=S
barrier: 68 kJ/mol

reactant: N=C=C(N=N)C(O)=S
product: N#C/C(N=N)=C(/O)S
barrier: 105 kJ/mol

reactant: N=C=C(N=N)C(O)=S
product: N#N.N=C=C=C=S.O
barrier: 167 kJ/mol

reactant: N=C=C(N=N)C(O)=S
product: N#CC(=C=S)N=N.O
barrier: 181 kJ/mol